Isomers, calculated energies in kcal/mol (gas phase, no zero-point energy; best shapes found; ±0.4 kcal/mol)

| isomer | energy |
|---|---|
| C=C1C=C(N)C(OC)C1 | 0.0 |
| C#CCC(OC)C(=C)N | 36.0 |
| C#C[C@@H]1[C@H](OC)[C@]1(C)N | 47.8 |

| isomer | energy |
|---|---|
| [CH2+]/C(C)=C(/CC)COC | 0.0 |
| C=C(C)C[C+](C)COC | 2.2 |
| C=[O+]CC(C)CC(=C)C | 3.3 |
| C=C(C)C(=C)C[O+](C)C | 4.8 |
| C=C([CH2+])CC(C)COC | 19.2 |